Calculated relative energies of isomers, kcal/mol (gas phase, no zero-point energy; best shapes found; ±0.6 kcal/mol)

CSCC(=O)NCCCl  0.0
CSCC(=N)OCCCl  18.4
CS/C=C(\N)OCCCl  27.1
CSC(=N)COCCCl  28.9

C#C/C(C)=C(/C)Br  0.0
C#CC(Br)=C(C)C  0.1
C=C=C(Br)C(=C)C  0.2
CC(C)=C=C=CBr  7.8